Computed reactions, easiest found (gas phase, electronic energies; relative to the pair in contact; products in contact; from a machine-learned potential, ±3 kJ/mol)

Reactions of C=[N+]([O-])[O-].CC#CCBr
1. CC#CCC[N+](=O)[O-].[Br-]; ΔE -213 kJ/mol, barrier 32 kJ/mol
2. C=[N+]([O-])OCC#CC.[Br-]; ΔE -78 kJ/mol, barrier 40 kJ/mol
3. C=C=C(C)O[N+](=C)[O-].[Br-]; ΔE -81 kJ/mol, barrier 54 kJ/mol
4. C=C=C(C)C[N+](=O)[O-].[Br-]; ΔE -182 kJ/mol, barrier 54 kJ/mol
5. C=C=C=C.C=[N+]([O-])O.[Br-]; ΔE -13 kJ/mol, barrier 80 kJ/mol